Loss of hydrogen fluoride: 15 computed examples (gas phase, electronic energies; products apart; closed-shell steps only; ±0.6 kcal/mol)

(barrier, reaction energy; kcal/mol)
C=C[C@@H](O)C[C@@](N)(F)ON → C=CC(O)CC(=N)ON.F: 30.2, +11.6
C=C=C=C(N)C(C)F → C=C=C=C(N)C=C.F: 56.2, +13.2
CB1[C@@H](F)C(Cl)=C=C(F)[C@H]1O → CB1C(O)=C=C=C(Cl)C1F.F: 71.3, +20.0
C=C=NCC(=O)F → F.O=C1C=C=NC1: 77.7, +53.5
CC(/C=C/F)CF → C=C(C)/C=C/F.F: 63.0, +7.1
CO[C@@](C)(S)[C@](F)(S)C(C)=O → COC(C)(S)C(=S)C(C)=O.F: 50.7, +13.0
FCC1=NCCC1Cl → C=C1N=CCC1Cl.F: 88.8, +10.3
FC#CC(F)S → F.FC#CC=S: 47.3, +7.4
CCCC(F)CC=N → CC/C=C\CC=N.F: 62.3, +15.9
C=C(C)[C@@H](C)C[C@H](C)F → C=C(C)C(C)/C=C/C.F: 61.0, +15.3
C=C(C)[C@@H](C)C[C@H](C)F → C=CCC(C)C(=C)C.F: 63.0, +17.5
CCC(F)(C=N)CCl → C/C=C(/C=N)CCl.F: 65.1, +10.1
CC1SCCCP1F → CC1P=CCCS1.F: 71.6, +41.2
C=C1CC(C)(F)N1C → C=C1CC(=C)N1C.F: 42.6, +18.9
C=CC(C(F)F)S(C)=O → C=C/C(=C\F)S(C)=O.F: 68.3, +17.3